Easiest reactions found, calculated (gas phase, electronic energies; reactants and products apart; closed-shell steps only; ±0.6 kcal/mol)

Reactions of COC/C=C\O.S

| product | barrier (kcal/mol) | reaction energy (kcal/mol) |
|---|---|---|
| COCC(S)CO | 60.8 | -16.7 |


Reactions of BO.O/C=C/CCO

| product | barrier (kcal/mol) | reaction energy (kcal/mol) |
|---|---|---|
| OBC(O)CCCO | 18.1 | -28.1 |
| OBO/C=C/CCO.[H][H] | 27.4 | -27.4 |
| BOC(O)CCCO | 44.7 | -18.7 |
| BOC(CO)CCO | 62.0 | -12.7 |


Reactions of BO.CC(C)(C)/C=C/O

| product | barrier (kcal/mol) | reaction energy (kcal/mol) |
|---|---|---|
| BO/C=C/C(C)(C)C.O | 13.2 | 1.2 |
| CC(C)(C)/C=C/OBO.[H][H] | 25.9 | -28.1 |
| CC(C)(/C=C/O)CBO.[H][H] | 44.1 | 4.9 |
| C=CC(C)(C)C.OBO | 44.2 | -48.1 |
| B=O.CC(C)(C)/C=C/O.[H][H] | 53.7 | 14.3 |


Reactions of BO.O/C=C/C(F)(F)F

| product | barrier (kcal/mol) | reaction energy (kcal/mol) |
|---|---|---|
| OBC(CO)C(F)(F)F | 10.8 | -32.6 |
| OBC(O)CC(F)(F)F | 25.6 | -33.5 |
| OBO/C=C/C(F)(F)F.[H][H] | 28.3 | -27.0 |
| BOC(O)CC(F)(F)F | 46.4 | -18.4 |